Loss of water: 6 computed examples (gas phase, no zero-point energy; products apart; closed-shell steps only; ±0.6 kcal/mol)

reaction energy in kcal/mol
- O=C1CC(O)CN1 → O.O=C1CC=CN1: +11.1
- C/C(CO)=C(\C)CNS → C=C(C)C(=C)CNS.O: +9.7
- C=C(O)C(C)(O)COS → C#CC(C)(O)COS.O: +34.9
- CCNSC#CC(C)(N)O → CCNSC#CC(C)=N.O: +7.2
- C[C@@](S)(N=O)N1CC[C@@H](O)C1 → CC(S)(N=O)N1CC=CC1.O: +12.8
- CN[C@@H](N)C[C@@H](N)O → CNC(N)/C=C/N.O: +16.6